Computed reactions, easiest found (gas phase, electronic energies; products apart; machine-learned potential)

reaction, barrier, reaction energy (kcal/mol)
CC1CC2=C(F)COP21>>C=CCC1=C(F)COP1,31.9 ± 0.7,-5.8 ± 0.6
CC1CC2=C(F)COP21>>C=CCC1=POCC1F,42.4 ± 2.1,-14.0 ± 0.6
CC1CC2=C(F)COP21>>C=CC.FC1=C=POC1,52.7 ± 0.6,49.2 ± 0.6
CC1CC2=C(F)COP21>>CCCc1pocc1F,71.0 ± 0.6,-28.9 ± 0.6